[1,5] hydrogen shift, calculated barrier and reaction energy (gas phase, no zero-point energy; closed-shell steps only; ±0.6 kcal/mol)

barrier, reaction energy in kcal/mol
- COC1=CO/C(=C/O)C(=O)O1 → COC1=COC(C=O)=C(O)O1: 10.4, 9.6
- N=C=C(O)/C=C(\O)O[SiH2]N → N=C/C(O)=C\C(=O)O[SiH2]N: 17.8, -42.9
- O=C/C(=C\N=O)CO → O=C=C(/C=N\O)CO: 25.2, -18.4
- SC1=CC(S)C=C1 → SC1=CCC(S)=C1: 29.8, -2.4
- CCC(=O)N=C(C)C → C=C(C)/N=C(\O)CC: 32.7, 8.9
- CSC1=CC=CC(=O)C1N → CSC1=C(N)C(=O)CC=C1: 34.6, -10.0
- C=N/C(C(=O)O)=C(\N)COC → C=NC(=C(O)O)/C(N)=C/OC: 37.5, 21.6
- C=C(C)/C(=N\C)C(=C)S → C=NC(C(=C)S)=C(C)C: 42.0, 2.1
- CCC(O)(C#CN)NCO → CCC(O)(C#C[NH-])[NH2+]CO: 46.4, 22.8
- C=CC1=C(S)CSC1 → C/C=C1/CSC=C1S: 75.4, 1.9